[R]C(=C)C=CCl (ring closure (ring of 4)): computed barriers for 5 substituents R (gas phase, electronic energies; lowest routes found; ±1.9 kJ/mol)

R = methoxymethyl: C=C(/C=C/Cl)COC → COCC1=CC(Cl)C1

| R | barrier (kJ/mol) | reaction energy (kJ/mol) |
|---|---|---|
| H | 173 | 41 |
| silyl | 166 | 32 |
| fluoro | 171 | 36 |
| methoxymethyl | 168 | 34 |
| ethynyl | 167 | 32 |